Computed reactions, easiest found (gas phase, no zero-point energy; relative to separate molecules; closed-shell steps only; ±0.02 eV)

Reactions of C=C1OC2SN12.C=N/N=C(\N)Cl
→ C=NN(C(=N)Cl)[C@]1(C)O[C@@H]2SN21: activation energy 1.93 eV, reaction energy -0.64 eV

---

Reactions of CSC1CSCS1
→ [CH2-][S+](CC=S)SC: activation energy 2.68 eV, reaction energy 2.50 eV
→ CS/C=C/SCS: activation energy 2.73 eV, reaction energy 0.75 eV
→ CS/C=C\SCS: activation energy 2.76 eV, reaction energy 0.80 eV
→ C=C(SC)SCS: activation energy 3.45 eV, reaction energy 0.73 eV
→ CC1CSCSS1: activation energy 3.59 eV, reaction energy -0.35 eV